Lowest calculated barriers found (electronic energies, gas phase; products apart; closed-shell steps only; from a machine-learned potential)

{
  "reactant": "CC[C@]12CO[C@H](C1)C2",
  "reactions_kcal_mol": [
    {
      "product": "CCC1(C)C[C]OC1",
      "reaction_energy": 25.3,
      "barrier": 68.0,
      "error": 0.3
    },
    {
      "product": "CCC1(CO)C=CC1",
      "reaction_energy": 6.1,
      "barrier": 77.1,
      "error": 0.3
    },
    {
      "product": "C/C=C1/COC(C)C1",
      "reaction_energy": -14.5,
      "barrier": 88.9,
      "error": 0.3
    }
  ]
}

{
  "reactant": "C=C(F)SC(C)(CC)OC",
  "reactions_kcal_mol": [
    {
      "product": "C/C=C(\\C)OC.CC(F)=S",
      "reaction_energy": 10.3,
      "barrier": 38.9,
      "error": 0.7
    },
    {
      "product": "C=C(CC)OC.CC(F)=S",
      "reaction_energy": 9.3,
      "barrier": 39.3,
      "error": 0.7
    },
    {
      "product": "C=C(CC)OC.C=C(F)S",
      "reaction_energy": 21.7,
      "barrier": 44.8,
      "error": 0.7
    },
    {
      "product": "C/C=C(\\C)OC.C=C(F)S",
      "reaction_energy": 22.8,
      "barrier": 46.2,
      "error": 0.7
    },
    {
      "product": "C=C(F)OC.CCC(C)=S",
      "reaction_energy": 12.6,
      "barrier": 63.2,
      "error": 0.7
    },
    {
      "product": "C=C(F)SC(=C)CC.CO",
      "reaction_energy": 18.7,
      "barrier": 70.0,
      "error": 0.7,
      "type": "loss of methanol"
    },
    {
      "product": "C=C(F)S[C@@H](C)[C@@H](C)OC",
      "reaction_energy": 1.6,
      "barrier": 73.4,
      "error": 0.7
    },
    {
      "product": "CCC(C)=O.CCC(F)=S",
      "reaction_energy": -12.6,
      "barrier": 73.6,
      "error": 0.7
    },
    {
      "product": "CO[C@@]1(C)CC[C@@](C)(F)S1",
      "reaction_energy": -25.4,
      "barrier": 92.8,
      "error": 0.8
    }
  ]
}